Easiest reactions found, calculated (gas phase, no zero-point energy; reactants and products apart; closed-shell steps only; from a machine-learned potential)

reaction, barrier, reaction energy (kcal/mol)
NC(=O)CSSCc1ccc(Cl)cc1>>N=C(O)CSSCc1ccc(Cl)cc1  47.2 ± 1.0  +12.3 ± 1.0
NC(=O)CSSCc1ccc(Cl)cc1>>NC(=O)CS.S=Cc1ccc(Cl)cc1  54.7 ± 1.0  +26.1 ± 1.0
NC(=O)CSSCc1ccc(Cl)cc1>>NC1=CSSCC2(C=CC(Cl)=CC2)O1  78.5 ± 1.0  +50.1 ± 1.0
O=C1CC=CS1.O=CNCF>>OC(NCF)Oc1cccs1  26.8 ± 0.8  +2.3 ± 0.8
O=C1CC=CS1.O=CNCF>>O=C1C[C@H](C=S)[C@@H](NCF)O1  41.8 ± 0.8  -1.9 ± 0.8
O=C1CC=CS1.O=CNCF>>OC1(O/C=N\CF)CC=CS1  50.0 ± 0.8  +17.3 ± 0.8
O=C1CC=CS1.O=CNCF>>O=C1CCC(O/C=N\CF)S1  50.7 ± 0.8  +3.0 ± 0.8
O=C1CC=CS1.O=CNCF>>O=C1CC(O/C=N\CF)CS1  55.6 ± 0.8  +2.2 ± 0.8
O=C1CC=CS1.O=CNCF>>O=C[C@H]1SC(=O)C[C@H]1NCF  60.9 ± 0.8  -2.6 ± 0.8
O=C1CC=CS1.O=CNCF>>O=CN(CF)C1CSC(=O)C1  69.0 ± 0.8  -17.8 ± 0.8
CN(C)C#CC1CCN1>>C=CC#CN(C)C.C=N  60.1 ± 2.1  +11.2 ± 0.6
CC(=O)OCSSCC(F)F>>C=O.CC(=O)SSCC(F)F  55.7 ± 0.8  +25.6 ± 0.8
CC(=O)OCSSCC(F)F>>CC(=O)OCSS/C=C\F.F  68.1 ± 0.8  +22.2 ± 0.8
CC(=O)OCSSCC(F)F>>CC(=O)OCSS/C=C/F.F  71.9 ± 0.8  +20.5 ± 0.8
CC(=O)OCSSCC(F)F>>CC(=O)OCS.FC(F)C=S  71.9 ± 0.8  +31.6 ± 0.8
CC(=O)OCSSCC(F)F>>C=C=O.OCSSCC(F)F  78.1 ± 0.8  +39.9 ± 0.8
CC(=O)OCSSCC(F)F>>CC(=O)C(SSCO)C(F)F  80.0 ± 0.8  +13.8 ± 0.8
CC(=O)OCSSCC(F)F>>CC(=O)C(F)(F)CSSCO  82.9 ± 0.8  +13.2 ± 0.8
CC(=O)OCSSCC(F)F>>CC(=O)OCSSC(C)(F)F  103.3 ± 0.8  -0.3 ± 0.8
CSC1(Cl)C=C(CCl)CCC1>>CSC1=CC(CCl)=CCC1.Cl  32.6 ± 0.8  +15.5 ± 0.8
CSC1(Cl)C=C(CCl)CCC1>>C=S.ClCC1C=C(Cl)CCC1  46.5 ± 0.8  +27.4 ± 0.8
CSC1(Cl)C=C(CCl)CCC1>>CSC1=C=C(CCl)CCC1.Cl  50.4 ± 0.8  +51.6 ± 0.8
CSC1(Cl)C=C(CCl)CCC1>>CS.ClCC1=CCCC(Cl)=C1  51.6 ± 0.8  +21.5 ± 0.8
C=C(C)C[C@H](C)[C@@H](C)O>>C[C@H]1CC(C)(C)O[C@@H]1C  51.7 ± 0.4  -14.4 ± 0.4
C=C(C)C[C@H](C)[C@@H](C)O>>C/C=C(\C)O.C=C(C)C  61.6 ± 2.0  +18.9 ± 0.4
C=C(C)C[C@H](C)[C@@H](C)O>>C=CC(C)CC(=C)C.O  71.0 ± 0.4  +16.0 ± 0.4
C=C(C)C[C@H](C)[C@@H](C)O>>C[C@H]1CO[C@H](C)[C@@H](C)C1  71.9 ± 0.4  -12.5 ± 0.4
C=C(C)C[C@H](C)[C@@H](C)O>>C=C(C)C/C(C)=C/C.O  72.6 ± 0.4  +12.2 ± 0.4
C=C(C)C[C@H](C)[C@@H](C)O>>C.C=C(C)CC(C)C=O  90.5 ± 0.4  +11.8 ± 0.4
C=C(C)C[C@H](C)[C@@H](C)O>>C=C(C)CCC.CC=O  91.5 ± 0.4  +15.0 ± 0.4